Loss of methane, calculated barrier and reaction energy (gas phase, no zero-point energy; products apart; closed-shell steps only; from a machine-learned potential)

(barrier, reaction energy; eV)
- CC[C@H]1C=C(N)[C@H](C)O1 → C.CCc1cc(N)co1: 3.25 ± 0.03, 0.26 ± 0.03
- CC/C(=C/N)C(C)CSC → C.CC/C(C=N)=C/CSC: 3.24 ± 0.03, 0.67 ± 0.03
- C[BH2-]OC(=[OH+])CCOC → C.C[BH2-]OC(=[OH+])CC=O: 3.87 ± 0.09, 0.14 ± 0.03
- C#CC(C)(O)CCl → C.C#CC(=O)CCl: 4.09 ± 0.02, 0.64 ± 0.02
- CCC[Si](C)(C)N → C.CC/C=[Si](\C)N: 3.90 ± 0.02, 2.17 ± 0.02
- CNC(C)C(C)(C)[SiH3] → C.C=C([SiH3])C(C)NC: 3.77 ± 0.09, 0.78 ± 0.02